Easiest reactions found, calculated (gas phase, electronic energies; reactants and products apart; machine-learned potential)

reaction, reaction energy, barrier (kcal/mol)
C[C@@H]1C[C@H]1SC#N>>C=CC(C)N=C=S  -10 ± 1  49 ± 1
C[C@@H]1C[C@H]1SC#N>>CC1=CC1.N=C=S  41 ± 1  61 ± 1
C[C@@H]1C[C@H]1SC#N>>CC1C=C1.N=C=S  44 ± 1  61 ± 1
C[C@@H]1C[C@H]1SC#N>>CC/C=C/SC#N  -5 ± 1  68 ± 2
C[C@@H]1C[C@H]1SC#N>>C[C@@H]1C[C@H]1C1=NS1  29 ± 1  70 ± 2
C[C@@H]1C[C@H]1SC#N>>C=CC.N#CC=S  21 ± 1  78 ± 1
C[C@@H]1C[C@H]1SC#N>>C[C@@H]1[C@H]2N[C]S[C@@H]12  23 ± 1  80 ± 1
C[C@@H]1C[C@H]1SC#N>>C[C@H]1[C@@H]2SC(=N)[C@H]12  9 ± 1  99 ± 1
C=C(C)CC(C#N)[Si](C)(C)C>>C=C(C)CN=C=C[Si](C)(C)C  25 ± 1  49 ± 1
C=C(C)CC(C#N)[Si](C)(C)C>>CC1(C)CC1(C#N)[Si](C)(C)C  3 ± 1  73 ± 2
C=C(C)CC(C#N)[Si](C)(C)C>>C=C(C)CC=C=N.C=[Si](C)C  81 ± 1  78 ± 1
C=C(C)CC(C#N)[Si](C)(C)C>>C=C1CC(=N)C([Si](C)(C)C)C1  3 ± 1  79 ± 1
C=C(C)CC(C#N)[Si](C)(C)C>>C.C#CCC(C#N)[Si](C)(C)C  35 ± 1  120 ± 1
C=[O+][O-].O=CCO[N+](=O)[O-]>>O=[N+]([O-])OCC1OCOO1  -54 ± 1  -9 ± 1
C=[O+][O-].O=CCO[N+](=O)[O-]>>O=CCOCOO[N+](=O)[O-]  -52 ± 1  12 ± 1
C=[O+][O-].O=CCO[N+](=O)[O-]>>C=O.O=CC(O)O[N+](=O)[O-]  -96 ± 1  18 ± 1